Calculated reactions, lowest barriers found (gas phase, no zero-point energy; products apart; from a machine-learned potential)

From O=C1COC=C=C1C=S

| product | reaction energy (kJ/mol) | barrier (kJ/mol) | kind |
|---|---|---|---|
| C#CC(=C=O)C=S.C=O | +12 ± 3 | 167 ± 3 | retro-[4+2] cycloaddition |
| O=CC1=C(C=S)C(=O)C1 | -154 ± 3 | 185 ± 9 | [1,3] shift of a group |
| OC1=COC=C=C1C=S | +10 ± 3 | 300 ± 9 | [1,3] hydrogen shift |